Computed reactions, easiest found (electronic energies, gas phase; reactants and products apart; machine-learned potential, ±1.8 kJ/mol)

reaction, barrier, reaction energy (kJ/mol)
CNC.CSC(=O)CC#N -> CN(C)C(=O)CC#N.CS | 115 | -35
CNC.CSC(=O)CC#N -> CSC(O)(CC#N)N(C)C | 132 | -15
CNC.CSC(=O)CC#N -> CSC(=O)CC(=N)N(C)C | 191 | -63
CNC.CSC(=O)CC#N -> CNC(CC#N)(OC)SC | 281 | +4
C/N=C(/[SiH3])CN -> C=NC(=C)[SiH3].N | 206 | +46
C/N=C(/[SiH3])CN -> CNC(=[SiH2])CN | 211 | +52
C/N=C(/[SiH3])CN -> C=C=NC.N[SiH3] | 251 | +17
C/N=C(/[SiH3])CN -> C/N=C1\CN[SiH2]1.[H][H] | 258 | +64
C/N=C(/[SiH3])CN -> C/N=C\CN[SiH3] | 261 | -52
C/N=C(/[SiH3])CN -> CN1[SiH2]C1CN | 262 | +17
C/N=C(/[SiH3])CN -> CNC1([SiH3])CN1 | 293 | +53
C/N=C(/[SiH3])CN -> C/N=C\[SiH3].C=N | 306 | +103